Calculated relative energies of isomers, kcal/mol (gas phase, electronic energies; best shapes found)

C=C1CCC(C)C1=O  0.0
C#CCCC(C)C=O  36.4 ± 0.3
C#CCC/C(C)=C\O  44.5 ± 0.3
CC1CC=C=COC1  51.5 ± 0.3
C[C@H]1CC=C=C[C@H]1O  54.5 ± 0.3

---

O/N=C1/CCN[SiH2]C1  0.0
C[SiH2]NCCC#[N+][O-]  27.5 ± 0.6
C=C(CCN[SiH3])N=O  44.5 ± 2.1
C/C(CCN=[SiH2])=N\O  46.0 ± 0.6

---

CC1(O)CN=NC1  0.0
C=NNCC(C)=O  6.3 ± 0.5
C/N=N\CC(C)=O  15.3 ± 0.5

---

CC(=O)C(Cl)(C=O)C(C)C  0.0
C=C(O)C(Cl)(C=O)C(C)C  9.7 ± 0.7
C=C1O[C@H](O)[C@]1(Cl)C(C)C  19.3 ± 0.7
C#CC(Cl)(C(C)C)C(O)O  32.1 ± 0.7